Calculated start, saddle point and product (electronic energies, gas phase; ±0.7 kcal/mol)

CON1CCC1(O)C=O → C=O.O=CC1(O)CCN1 (loss of formaldehyde)

18
reactant, positions in Å
C 1.31 -0.69 -2.06
O 0.52 0.25 -1.34
N 0.58 -0.06 0.06
C 0.57 1.26 0.78
C -0.95 1.24 0.93
C -0.89 -0.22 0.48
O -1.71 -0.71 -0.50
C -0.87 -1.23 1.61
O -0.81 -0.94 2.78
H 2.34 -0.33 -2.16
H 1.30 -1.65 -1.55
H 0.87 -0.79 -3.05
H 1.10 1.13 1.73
H 1.03 2.05 0.20
H -1.47 1.86 0.20
H -1.35 1.40 1.92
H -1.39 -0.30 -1.32
H -0.89 -2.28 1.26

18
transition state, 52.1 kcal/mol above the reactant
C 0.82 -1.23 -2.21
O 0.08 -0.27 -2.77
N 0.60 0.57 -0.08
C 0.80 1.30 1.19
C -0.73 1.43 1.31
C -0.75 0.21 0.36
O -1.70 0.06 -0.63
C -0.68 -1.11 1.15
O -0.44 -1.19 2.33
H 1.74 -1.47 -2.73
H 1.12 -0.72 -1.21
H 0.25 -2.12 -1.91
H 1.21 0.67 1.97
H 1.41 2.19 1.06
H -1.12 2.30 0.81
H -1.17 1.27 2.29
H -1.25 0.08 -1.49
H -0.87 -1.99 0.52

18
product, -29.7 kcal/mol relative to the reactant
C 0.52 0.26 -2.99
O -0.67 0.31 -2.80
N 0.85 -0.42 0.27
C 0.91 0.91 0.93
C -0.62 1.01 0.81
C -0.61 -0.51 0.57
O -1.39 -1.08 -0.42
C -0.85 -1.33 1.82
O -0.79 -0.89 2.94
H 0.95 0.68 -3.91
H 1.42 -1.15 0.68
H 1.20 -0.20 -2.26
H 1.24 0.87 1.96
H 1.51 1.63 0.37
H -0.95 1.55 -0.07
H -1.16 1.34 1.69
H -1.22 -0.60 -1.25
H -1.04 -2.40 1.62

Bond lengths, start to saddle to product (Å; atoms in order): C1-H11 1.09, 1.16, 4.04; O2-N3 1.44, 2.86, 3.50; N3-H11 2.38, 1.79, 1.01


C[C@H](N)[C@]1(F)O[C@H]1N(C)C → C[C@H](N)[C@@](O)(F)[C]N(C)C

23
reactant, positions in Å
C 0.95 2.27 1.87
C 0.22 0.95 1.72
N 0.80 -0.04 2.61
C 0.33 0.46 0.30
F 1.62 0.29 -0.08
O -0.45 1.11 -0.65
C -0.71 -0.34 -0.34
N -0.58 -1.32 -1.32
C -1.72 -1.33 -2.22
C 0.68 -1.42 -2.04
H 0.82 2.66 2.88
H 0.56 3.01 1.17
H 2.01 2.14 1.68
H -0.85 1.12 1.88
H 0.81 0.31 3.56
H 0.25 -0.89 2.61
H -1.65 -0.44 0.21
H -2.64 -1.32 -1.65
H -1.69 -2.23 -2.83
H -1.72 -0.46 -2.89
H 0.92 -0.51 -2.60
H 0.60 -2.25 -2.74
H 1.50 -1.62 -1.35

23
transition state, 39.4 kcal/mol above the reactant
C 0.95 2.14 2.00
C 0.13 0.93 1.59
N 0.82 -0.31 1.94
C -0.13 0.96 0.09
F 1.09 1.07 -0.57
O -1.01 1.90 -0.35
C -1.01 -0.15 -0.50
N -0.58 -1.04 -1.34
C -1.52 -1.70 -2.23
C 0.82 -1.44 -1.51
H 0.99 2.22 3.09
H 0.50 3.05 1.60
H 1.96 2.05 1.61
H -0.86 1.00 2.05
H 1.31 -0.20 2.81
H 0.15 -1.06 2.09
H -1.79 0.91 -0.57
H -2.52 -1.38 -1.97
H -1.43 -2.78 -2.13
H -1.30 -1.42 -3.26
H 1.25 -0.95 -2.38
H 0.84 -2.52 -1.66
H 1.39 -1.18 -0.62

23
product, 15.0 kcal/mol relative to the reactant
C 0.91 2.00 1.94
C 0.02 0.89 1.42
N 0.66 -0.41 1.64
C -0.28 1.09 -0.07
F 0.93 1.29 -0.74
O -1.00 2.27 -0.23
C -1.12 -0.04 -0.63
N -0.52 -1.01 -1.25
C -1.35 -2.06 -1.84
C 0.93 -1.24 -1.49
H 1.00 1.93 3.02
H 0.50 2.97 1.68
H 1.91 1.91 1.50
H -0.96 0.96 1.92
H 1.13 -0.41 2.53
H -0.04 -1.15 1.67
H -1.83 2.01 -0.66
H -2.39 -1.80 -1.68
H -1.11 -3.02 -1.39
H -1.14 -2.12 -2.91
H 1.23 -0.73 -2.40
H 1.07 -2.31 -1.61
H 1.50 -0.88 -0.65

Changing bonds at start, saddle and product (Å; atoms numbered as listed): O6-C7 1.50, 2.06, 2.34; C7-H17 1.08, 1.32, 2.17; O6-H17 2.13, 1.29, 0.96


CC1=C(CBr)N(O)C1 → C=C(C)/C(CBr)=N/O (ring opening)

16
reactant, positions in Å
C 1.12 -0.24 1.83
C 0.37 0.25 0.65
C -0.12 -0.29 -0.48
C -0.29 -1.63 -1.05
Br -2.10 -2.33 -0.76
N -0.33 0.95 -1.16
O -1.72 1.15 -1.49
C 0.03 1.63 0.14
H 2.12 0.18 1.85
H 1.19 -1.32 1.82
H 0.62 0.06 2.76
H 0.37 -2.36 -0.59
H -0.15 -1.62 -2.13
H -1.67 1.52 -2.38
H -0.85 2.09 0.58
H 0.84 2.36 0.03

16
transition state, 19.5 kcal/mol above the reactant
C 1.21 -0.26 1.73
C 0.34 0.33 0.67
C -0.13 -0.20 -0.51
C -0.50 -1.57 -0.93
Br -2.27 -2.08 -0.26
N -0.20 0.90 -1.33
O -1.40 0.84 -2.09
C 0.01 1.71 0.48
H 2.11 0.34 1.86
H 1.51 -1.28 1.47
H 0.69 -0.29 2.69
H 0.18 -2.30 -0.51
H -0.55 -1.66 -2.00
H -1.21 1.44 -2.82
H -1.03 1.99 0.41
H 0.69 2.50 0.77

16
product, -21.2 kcal/mol relative to the reactant
C 1.17 -0.27 1.46
C 0.37 0.63 0.55
C -0.26 0.00 -0.63
C -0.69 -1.43 -0.57
Br -2.25 -1.59 0.60
N -0.41 0.74 -1.68
O -1.09 0.07 -2.71
C 0.21 1.93 0.79
H 1.62 0.31 2.26
H 1.96 -0.78 0.91
H 0.53 -1.03 1.91
H 0.07 -2.06 -0.13
H -1.00 -1.80 -1.54
H -1.10 0.74 -3.40
H -0.39 2.55 0.15
H 0.69 2.39 1.65

Changing bonds at start, saddle and product (Å; atoms numbered as listed): N6-C8 1.51, 1.99, 2.81